Loss of methanol, calculated (gas phase, electronic energies; products apart; closed-shell steps only; from a machine-learned potential)

barrier, reaction energy in eV
COC=C=C(O)C(C)Br → C#CC(=O)C(C)Br.CO: 1.96 ± 0.03, 0.58 ± 0.03
COC(O)CN(C)S → CN(S)CC=O.CO: 2.06 ± 0.02, 0.64 ± 0.02
COC(=O)CC(=O)COS(C)(=O)=O → CO.CS(=O)(=O)OCC(=O)C=C=O: 3.06 ± 0.04, 1.54 ± 0.04
COC(=S)O[C@@H](N)[C@H]1CCO1 → CO.S=C1N[C@@H]([C@H]2CCO2)O1: 3.06 ± 0.03, 1.25 ± 0.03
COC(C)(Cl)P1CCC1 → C=C(Cl)P1CCC1.CO: 3.14 ± 0.03, 0.82 ± 0.03
CCCC(=O)CC(=O)OC → CCCC(=O)C=C=O.CO: 3.18 ± 0.02, 1.49 ± 0.02